Loss of hydrogen cyanide, calculated barrier and reaction energy (electronic energies, gas phase; products apart; closed-shell steps only; ±0.6 kcal/mol)

barrier, reaction energy in kcal/mol
C=NS/C(C)=C/CN → C#N.CC(=S)CCN: 34.2, -5.9
C=NC(=C=C=N)CC → C#N.CCC#CC=N: 42.7, -0.7
C=NC(C)(N)C(C)=O → C#N.C/C(N)=C(\C)O: 45.0, 11.9
C=NC(C)(N)C(C)=O → C#N.C/C(N)=C(/C)O: 45.8, 16.7
CC(S)/C=N\C=N → C#N.CC(S)C=N: 60.7, 7.6
CCC(CBr)CCC=N → C#N.CCC(CC)CBr: 101.3, 7.6
CCCCC(=S)C=N → C#N.CCCCC=S: 102.7, 14.2